Loss of water, calculated reaction energy (gas phase, electronic energies; products apart; closed-shell steps only)

(reaction energy; kcal/mol)
CCSC(C)C(C)(O)O → CCSC(C)C(C)=O.O: +9.1 ± 0.6
CCC1=NCCN(C)C1O → CCC1=CN(C)CC=N1.O: +10.9 ± 0.7
CN(O)C(C)(N)N → C=NC(C)(N)N.O: -19.6 ± 0.5
CC(=N)/C(C)=N/C(O)Br → C=C(/N=C/Br)C(C)=N.O: +19.9 ± 0.6
OC1NC(Cl)=C1S → O.SC1=C(Cl)N=C1: +44.0 ± 0.5
CCSC(C)C(C)(O)O → CCS/C(C)=C(/C)O.O: +15.4 ± 0.6
OCCC1=CCCC1CCl → C=CC1=CCCC1CCl.O: +8.7 ± 0.7
OC[C@H]1CCC=C1[C@@H]1CO1 → C=C1CCC=C1C1CO1.O: +8.3 ± 0.4
CCC[C@](C)(Br)[C@@H](C)CCO → C=C[C@H](C)[C@@](C)(Br)CCC.O: +10.4 ± 0.8
OCC1=CCCC1 → C=C1C=CCC1.O: +7.7 ± 0.3